Partners for CSC(=O)Cc1ccc(F)cc1: lowest computed barriers found (electronic energies, gas phase; reactants and products apart; machine-learned potential, ±1.1 kcal/mol)

| partner | products | barrier (kcal/mol) | reaction energy (kcal/mol) |
|---|---|---|---|
| ozone | CSC(=O)CC1=CC=C(F)[C@H]2OOO[C@@H]12 | 15 | -23 |
| dimethylamine | CN(C)C(=O)Cc1ccc(F)cc1.CS | 29 | -5 |
| hydrogen bromide | CS.O=C(Br)Cc1ccc(F)cc1 | 22 | 7 |
| pyrrole | CSC(=O)CC1=C[C@H]2[C@H]3C=C[C@H](N3)[C@@]2(F)C=C1 | 43 | 24 |
| ethanol | CCOC(=O)Cc1ccc(F)cc1.CS | 43 | -5 |
| formonitrile oxide | CS/C=N\OC(=O)Cc1ccc(F)cc1 | 18 | -33 |